Easiest reactions found, calculated (electronic energies, gas phase; reactants and products apart; closed-shell steps only; from a machine-learned potential)

From B[C@](C)(CN)[C@H](C)/C(F)=C\C

| product | barrier (kcal/mol) | reaction energy (kcal/mol) | kind |
|---|---|---|---|
| C[C@H]1B[C@](C)(CN)[C@H](C)[C@H]1F | 19 ± 1 | -23 ± 1 |  |
| B[C@@]1(CN)C[C@H](C)C=C1C.F | 114 ± 1 | -8 ± 1 | loss of hydrogen fluoride |

---

From C#COC(=C=O)C#CCC

| product | barrier (kcal/mol) | reaction energy (kcal/mol) | kind |
|---|---|---|---|
| CCC(=C=C=C=O)C=C=O | 22 ± 1 | -48 ± 1 | [3,3] sigmatropic shift |
| C#COC(=C=C1CC1)C=O | 71 ± 2 | +6 ± 1 |  |

---

From C=CC(Br)CC(C)=O

| product | barrier (kcal/mol) | reaction energy (kcal/mol) | kind |
|---|---|---|---|
| Br.C=C/C=C/C(C)=O | 47 ± 1 | +15 ± 1 | loss of hydrogen bromide |
| C=C1C[C@H](Br)[C@H](C)O1 | 55 ± 1 | -1 ± 1 |  |
| C=C1CC(Br)CCO1 | 63 ± 1 | +1 ± 1 |  |
| CC1(O)CC=C(Br)C1 | 63 ± 1 | -5 ± 1 |  |
| C=CC(Br)/C=C(/C)O | 67 ± 1 | +8 ± 1 | [1,3] hydrogen shift |
| C=CC(Br)/C=C(\C)O | 68 ± 1 | +10 ± 1 | [1,3] hydrogen shift |
| CC1=CC(Br)CCO1 | 72 ± 1 | -6 ± 1 |  |
| C=CC(=C)Br.CC=O | 75 ± 1 | +28 ± 1 | loss of acetaldehyde |

---

From CCCSSCCN

| product | barrier (kcal/mol) | reaction energy (kcal/mol) | kind |
|---|---|---|---|
| C=CSSCCC.N | 63 ± 1 | +16 ± 1 | loss of ammonia |
| CCCS.NCC=S | 73 ± 1 | +29 ± 1 |  |
| CCC=S.NCCS | 75 ± 1 | +28 ± 1 |  |
| C=CN.CCCSS | 80 ± 1 | +21 ± 1 |  |
| CCCS[SH+][CH-]CN | 81 ± 1 | +52 ± 1 | [1,2] hydrogen shift |

---

From C=N[C@@H]1C[C@@H](O)C1

| product | barrier (kcal/mol) | reaction energy (kcal/mol) | kind |
|---|---|---|---|
| C=N/C=C/C(C)O | 73 ± 2 | -6 ± 1 |  |
| C=NC1C=CC1.O | 74 ± 1 | +19 ± 1 | loss of water |
| C=NC(C)CC=O | 77 ± 1 | -15 ± 1 |  |

---

From CNC(=O)CO.CNC1=CSC1

| product | barrier (kcal/mol) | reaction energy (kcal/mol) | kind |
|---|---|---|---|
| CN.CN(C(=O)CO)C1=CSC1 | 51 ± 1 | +4 ± 1 |  |